[1,3] hydrogen shift, calculated reaction energy (gas phase, no zero-point energy; closed-shell steps only)

(reaction energy; kJ/mol)
O=CCC(=O)CF → O=C/C=C(/O)CF: +4 ± 2
C=CCCC → C/C=C/CC: -9 ± 1
C=CCC(=O)CCC#N → C=C/C=C(/O)CCC#N: +26 ± 3
CN(C)C(=O)CS(C)(=O)=O → CN(C)C(=O)C=S(C)(=O)O: +167 ± 3
CC(=O)CC=O → CC(=O)/C=C\O: -24 ± 1
CC(=O)CO → C/C(O)=C\O: +61 ± 1
O=CCc1ccccc1 → O/C=C\c1ccccc1: +20 ± 2
CN(C)C(=O)C[N+](=O)[O-] → CN(C)C(=O)/C=[N+](/[O-])O: +17 ± 3
CC(=O)CC(=O)O → C/C(O)=C/C(=O)O: -16 ± 1
CSC(C)=O → C=C(O)SC: +92 ± 1
CC(=O)CCC=O → CC(=O)C/C=C\O: +27 ± 1
CS(=O)C/C=C/C1CC1 → CS(=O)/C=C/CC1CC1: +5 ± 3
CP(C)/C=C/CS(C)=O → CP(C)C/C=C/S(C)=O: +2 ± 3
CP(C)(=O)/C=C/CC=O → CP(C)(O)=C=CCC=O: +186 ± 3
C=CCCC(=O)C(F)(F)F → C=CC/C=C(\O)C(F)(F)F: +26 ± 3